Easiest reactions found, calculated (gas phase, electronic energies; closed-shell steps only; from a machine-learned potential, ±0.6 kcal/mol)

Reactions of C=NC(=C)C(=C[SiH](C)N)N=C
1. C=NC1=C[Si](C)(N)C/C1=N/C; barrier 51 kcal/mol, reaction energy -26 kcal/mol

* * *

Reactions of C=C1C(=C=O)CCN1S
1. CC1=[N+]([S-])CCC1=C=O; barrier 23 kcal/mol, reaction energy -10 kcal/mol

* * *

Reactions of C=C[C@]1(C)CC[C@@H](C)/C1=C\C
1. C[C@@H]1C=C[C@]2(C)CC[C@@H](C)[C@@H]12; barrier 104 kcal/mol, reaction energy -2 kcal/mol
2. CC1=C2[C@H](C)CC[C@@]2(C)CC1; barrier 106 kcal/mol, reaction energy -17 kcal/mol

* * *

Reactions of C[C@H]1C=C=CN[C@H]1N
1. CC(C=N)C=C=CN; barrier 39 kcal/mol, reaction energy -12 kcal/mol
2. C[C@H]1C=C=C[N-][C@H]1[NH3+]; barrier 46 kcal/mol, reaction energy 30 kcal/mol